Computed reactant, transition state and product (electronic energies, gas phase; ±0.5 kcal/mol)

C/C=N/[SiH](C)CC → C=CN[SiH](C)CC ([1,3] hydrogen shift)

Reactant (Å):
C 0.70 2.90 1.27
C 0.33 1.45 1.20
N 0.67 0.70 0.23
Si 0.22 -0.98 0.13
C 1.77 -1.99 -0.01
C -0.89 -1.17 -1.36
C -2.16 -0.34 -1.27
H 1.25 3.10 2.19
H -0.20 3.51 1.29
H 1.31 3.17 0.41
H -0.26 1.08 2.05
H -0.54 -1.38 1.35
H 2.33 -1.71 -0.91
H 2.41 -1.84 0.85
H 1.53 -3.06 -0.08
H -0.31 -0.90 -2.25
H -1.13 -2.23 -1.47
H -2.74 -0.59 -0.38
H -1.93 0.73 -1.21
H -2.81 -0.49 -2.14

Transition state (Å), 66.1 kcal/mol above it:
C 0.62 2.80 1.23
C 0.39 1.43 1.57
N 0.68 0.68 0.53
Si 0.23 -0.98 0.18
C 1.78 -1.95 -0.10
C -0.87 -0.98 -1.33
C -2.14 -0.16 -1.17
H 0.90 3.51 2.00
H -0.17 3.18 0.58
H 1.09 1.87 0.11
H 0.05 1.00 2.51
H -0.52 -1.50 1.35
H 2.35 -1.54 -0.93
H 2.41 -1.93 0.79
H 1.56 -3.00 -0.33
H -0.28 -0.61 -2.18
H -1.12 -2.02 -1.57
H -2.75 -0.52 -0.33
H -1.91 0.89 -0.97
H -2.76 -0.20 -2.06

Product (Å), at 0.5 kcal/mol:
C 0.80 2.87 1.68
C 0.46 1.58 1.50
N 0.51 0.88 0.31
Si 0.19 -0.81 0.11
C 1.75 -1.81 -0.14
C -0.95 -1.06 -1.35
C -2.30 -0.34 -1.20
H 0.70 3.32 2.65
H 1.17 3.48 0.86
H 0.85 1.43 -0.47
H 0.10 1.00 2.34
H -0.47 -1.21 1.37
H 2.27 -1.50 -1.04
H 2.43 -1.68 0.70
H 1.52 -2.87 -0.23
H -0.44 -0.72 -2.25
H -1.11 -2.13 -1.48
H -2.84 -0.70 -0.33
H -2.16 0.73 -1.08
H -2.93 -0.50 -2.07

Changing bonds at start, saddle and product (Å; atoms numbered as listed): C1-H10 1.09, 1.53, 2.59; N3-H10 2.56, 1.32, 1.01